Computed barriers and reaction energies (gas phase, electronic energies; products apart; from a machine-learned potential)

O=[C:3]([CH:1](CF)N=[O:2])[OH:4] → FC/[CH:1]=N/[OH:2].O=[C:3]=[O:4] (loss of carbon dioxide): broken C1–C3, O4–H5; formed O2–H5; activation energy 26 ± 1 kcal/mol   ΔE = -24 ± 1 kcal/mol

O=C(O)[CH:2]([CH2:1]F)[N:3]=O → O=C(O)/[CH:2]=[CH:1]/F.O=[NH:3] (fragmentation): broken C1–H4, C2–N3; formed N3–H4; activation energy 45 ± 1 kcal/mol   ΔE = 21 ± 1 kcal/mol

O=N[CH:2](C(=O)O)[CH2:1][F:3] → O=N[C:2](C(=O)O)=[CH2:1].[FH:3] (loss of hydrogen fluoride): broken C1–F3, C2–H4; formed F3–H4; activation energy 57 ± 1 kcal/mol   ΔE = 11 ± 1 kcal/mol

O=C(O)[CH:1](CF)N=[O:2] → O=C(O)/[C:1](CF)=N\[OH:2] ([1,3] hydrogen shift): broken C1–H3; formed O2–H3; activation energy 57 ± 1 kcal/mol   ΔE = -14 ± 1 kcal/mol

CC(C[SiH3:3])[N:1]=[O:2] → CC1C[SiH2:3][O:2][NH:1]1 (rearrangement): broken Si3–H4; formed N1–H4, O2–Si3; activation energy 42 ± 2 kcal/mol   ΔE = -43 ± 1 kcal/mol

C[CH:1](C[SiH3])N=[O:2] → C/[C:1](C[SiH3])=N\[OH:2] ([1,3] hydrogen shift): broken C1–H3; formed O2–H3; activation energy 66 ± 1 kcal/mol   ΔE = -19 ± 1 kcal/mol

CC#C[CH:1](CC(C)(C)C)[N:2]=O → CC#C/[C:1](CC(C)(C)C)=[NH+:2]\[O-] ([1,2] hydrogen shift): broken C1–H3; formed N2–H3; activation energy 44 ± 1 kcal/mol   ΔE = -11 ± 1 kcal/mol

COC[CH:2](N=[O:3])[CH2:1]c1ccc(C#N)c[cH:4]1 → COC/[CH:2]=N/[O:3][CH:4]1C=C(C#N)C=CC1=[CH2:1] ([3,3] sigmatropic shift): broken C1–C2; formed O3–C4; activation energy 50 ± 1 kcal/mol   ΔE = 27 ± 1 kcal/mol